Computed reactions, easiest found (gas phase, no zero-point energy; products apart; closed-shell steps only)

reaction, reaction energy, barrier (kJ/mol)
CO[C@]1(C)C[C@@H]2S[C@@H]21 -> COC1(C)CC=C1S | -1 ± 2 | 235 ± 9
CO[C@]1(C)C[C@@H]2S[C@@H]21 -> COC1(C)C=C(S)C1 | 4 ± 2 | 239 ± 9
CO[C@]1(C)C[C@@H]2S[C@@H]21 -> CO[C@]1(C)C=C[C@@H]1S | 20 ± 2 | 265 ± 2
CO[C@]1(C)C[C@@H]2S[C@@H]21 -> C=C1C[C@@H]2S[C@H]12.CO | 89 ± 2 | 298 ± 2
COC(O)=C(C)C -> CC(C)=C=O.CO | 62 ± 1 | 182 ± 1
COC(O)=C(C)C -> COC(=O)C(C)C | -117 ± 1 | 209 ± 1
COC(O)=C(C)C -> CC(C)(C)C(=O)O | -166 ± 1 | 221 ± 8
C[C@]1(Br)OCN[C@@H]1Cl -> CC1(Br)C=NCO1.Cl | 42 ± 2 | 111 ± 2
C[C@]1(Br)OCN[C@@H]1Cl -> C=C(Br)C(Cl)NCO | 71 ± 2 | 329 ± 2
C[C@]1(Br)OCN[C@@H]1Cl -> C/C(Br)=C(/Cl)NCO | 63 ± 3 | 399 ± 9